Isomers by computed energy, kcal/mol (gas phase, no zero-point energy; best shapes found; ±0.6 kcal/mol)

| isomer | energy |
|---|---|
| CN(/C=C\C(N)=O)C[SiH3] | 0.0 |
| CN(/C=C\C(=N)O)C[SiH3] | 14.4 |
| CN(C[SiH3])C1CC(=N)O1 | 20.2 |
| CO/C(N)=C\C=N\C[SiH3] | 21.7 |
| CN1[C@H](/C=C(/N)O)[C@@H]1[SiH3] | 21.9 |
| N/C(O)=C/C1CN1C[SiH3] | 27.5 |
| CN(C=C=C(N)O)C[SiH3] | 38.6 |

| isomer | energy |
|---|---|
| CC(C=O)NO | 0.0 |
| C[C@@H]1NO[C@@H]1O | 10.8 |
| C[C@@H]1[C@@H](O)N1O | 16.2 |

| isomer | energy |
|---|---|
| CC(/C=C/CS)CC#N | 0.0 |
| C=C1NC(/C=C/C)CS1 | 7.2 |
| C=C=NC(/C=C/C)CS | 30.7 |

| isomer | energy |
|---|---|
| CC(=O)/C=N\O | 0.0 |
| C/C(O)=C\N=O | 16.1 |
| CC(=O)CN=O | 16.8 |
| CC1(O)C=NO1 | 16.9 |

| isomer | energy |
|---|---|
| C/C=C/C=C(\CC)C(=O)Cl | 0.0 |
| C[C@@H](Cl)[C@H]1CCC(=C=O)C1 | 2.5 |
| C/C=C(C=O)\C=C\C(C)Cl | 11.9 |
| CCC1=C[C@@H]([C@@H](C)Cl)C1=O | 12.4 |
| CCC(=C=O)/C=C/C(C)Cl | 13.8 |

| isomer | energy |
|---|---|
| C=CN(C)CON=O | 0.0 |
| C=CN(C)C[N+](=O)[O-] | 0.5 |
| CN1CN2OCC1O2 | 4.5 |
| C=CN(C)/C=[N+](\[O-])O | 13.8 |